Easiest reactions found, calculated (gas phase, electronic energies; products apart; closed-shell steps only; from a machine-learned potential)

reactant: C/C(=N\O)C1CCCC1
product: C/C(=[NH+]\[O-])C1CCCC1
barrier: 56.2 ± 0.6 kcal/mol
reaction energy: 10.5 ± 0.6 kcal/mol

reactant: C/C(=N\O)C1CCCC1
product: CC1=CCCCCN1O
barrier: 87.5 ± 0.6 kcal/mol
reaction energy: 16.1 ± 0.6 kcal/mol

reactant: C=C(C)C1(OC)CS1
product: C=C(C)/C(=C\S)OC
barrier: 49.1 ± 0.6 kcal/mol
reaction energy: 4.7 ± 0.6 kcal/mol

reactant: C=C(C)C1(OC)CS1
product: C=C(C)C(C=S)OC
barrier: 49.2 ± 0.6 kcal/mol
reaction energy: 5.8 ± 0.6 kcal/mol

reactant: C=C(C)C1(OC)CS1
product: C=O.CC(C)=C1CS1
barrier: 57.0 ± 0.6 kcal/mol
reaction energy: 17.6 ± 0.6 kcal/mol

reactant: C=C(C)C1(OC)CS1
product: C=C(C)C(=O)CSC
barrier: 60.5 ± 0.7 kcal/mol
reaction energy: -20.2 ± 0.6 kcal/mol

reactant: C=C(C)C1(OC)CS1
product: COC(C=S)=C(C)C
barrier: 63.2 ± 2.1 kcal/mol
reaction energy: -0.9 ± 0.6 kcal/mol

reactant: C=C(C)C1(OC)CS1
product: C=C(C)C(=C)S.C=O
barrier: 70.3 ± 0.6 kcal/mol
reaction energy: 12.9 ± 0.6 kcal/mol

reactant: NC/C=C1\CCOC1
product: C=CC1=CCOC1.N
barrier: 60.4 ± 0.6 kcal/mol
reaction energy: 9.5 ± 0.6 kcal/mol

reactant: NC/C=C1\CCOC1
product: [NH3+]C/[C-]=C1\CCOC1
barrier: 69.7 ± 0.6 kcal/mol
reaction energy: 68.8 ± 0.6 kcal/mol

reactant: NC/C=C1\CCOC1
product: C=C(CC=O)CCN
barrier: 74.5 ± 2.1 kcal/mol
reaction energy: -3.5 ± 0.6 kcal/mol

reactant: NC/C=C1\CCOC1
product: C=C(/C=C/N)CCO
barrier: 75.9 ± 2.1 kcal/mol
reaction energy: -2.3 ± 0.6 kcal/mol

reactant: NC/C=C1\CCOC1
product: C=C/C(=C\CN)CO
barrier: 81.2 ± 0.6 kcal/mol
reaction energy: 6.5 ± 0.6 kcal/mol

reactant: CC(=O)/C(Br)=C(\C)N
product: C=C(N)/C(Br)=C(/C)O
barrier: 29.6 ± 0.6 kcal/mol
reaction energy: 15.7 ± 0.6 kcal/mol

reactant: CC(=O)/C(Br)=C(\C)N
product: C=C(O)/C(Br)=C(\C)N
barrier: 65.5 ± 0.6 kcal/mol
reaction energy: 16.1 ± 0.6 kcal/mol

reactant: CC(=O)/C(Br)=C(\C)N
product: CC(=N)/C(Br)=C(/C)O
barrier: 72.3 ± 0.6 kcal/mol
reaction energy: 3.5 ± 0.6 kcal/mol

reactant: CC(=O)/C(Br)=C(\C)N
product: C=C(O)C(Br)C(C)=N
barrier: 75.1 ± 0.6 kcal/mol
reaction energy: 13.1 ± 0.6 kcal/mol

reactant: CC(=O)/C(Br)=C(\C)N
product: CC(=O)[C@]1(Br)C[C@H]1N
barrier: 79.3 ± 2.1 kcal/mol
reaction energy: 18.0 ± 0.6 kcal/mol

reactant: CC(=O)/C(Br)=C(\C)N
product: C.C=C(N)C(Br)=C=O
barrier: 85.5 ± 0.6 kcal/mol
reaction energy: 37.9 ± 0.6 kcal/mol